Calculated reactions, lowest barriers found (gas phase, no zero-point energy; products apart; closed-shell steps only; ±2 kJ/mol)

reactant: N=CCC(O)(F)CN
product: F.N=CCC(=O)CN
barrier: 197 kJ/mol
reaction energy: +62 kJ/mol

reactant: N=CCC(O)(F)CN
product: C=CN.NCC(=O)F
barrier: 212 kJ/mol
reaction energy: +53 kJ/mol

reactant: N=CCC(O)(F)CN
product: N[C@H]1C[C@](O)(F)CN1
barrier: 230 kJ/mol
reaction energy: -14 kJ/mol

reactant: N=CCC(O)(F)CN
product: F.N=CC/C(O)=C\N
barrier: 264 kJ/mol
reaction energy: +99 kJ/mol

reactant: N=CCC(O)(F)CN
product: C=CN.N/C=C(\O)F
barrier: 309 kJ/mol
reaction energy: +140 kJ/mol

reactant: N=CCC(O)(F)CN
product: N=CC/C(F)=C/N.O
barrier: 363 kJ/mol
reaction energy: +101 kJ/mol

reactant: N=CCC(O)(F)CN
product: CN.N=CCC(=O)F
barrier: 386 kJ/mol
reaction energy: +57 kJ/mol

reactant: C=C1CC1(C)SC=S
product: CC1=C(CSC=S)C1
barrier: 132 kJ/mol
reaction energy: +36 kJ/mol

reactant: C=C1CC1(C)SC=S
product: CC1=C(C)C1.S=C=S
barrier: 190 kJ/mol
reaction energy: +9 kJ/mol

reactant: C=C1CC1(C)SC=S
product: C=C1C=C1C.S=CS
barrier: 226 kJ/mol
reaction energy: +159 kJ/mol

reactant: C=C1CC1(C)SC=S
product: C=C1CC1=C.S=CS
barrier: 227 kJ/mol
reaction energy: +142 kJ/mol

reactant: CO[C@H]1CC[C@@H](N(C)C)O1
product: CN(C)C1CC[C]O1.CO
barrier: 295 kJ/mol
reaction energy: +265 kJ/mol